Computed reactions, easiest found (gas phase, electronic energies; reactants and products apart; closed-shell steps only)

N=CCOCO.O=C1C=CN1S
→ N=CCOCOC1CN(S)C1=O: barrier 58.3 ± 0.8 kcal/mol, ΔE -26.8 ± 0.8 kcal/mol  (addition)

COCC(C)(C)P(S)C[SiH3]
→ COCC(C)C.[SiH3]CP=S: barrier 60.2 ± 0.7 kcal/mol, ΔE 19.2 ± 0.7 kcal/mol
→ COCC(C)(C)P=S.C[SiH3]: barrier 70.4 ± 0.8 kcal/mol, ΔE 16.1 ± 0.7 kcal/mol
→ COCC(C)(C[SiH3])P(C)S: barrier 86.0 ± 0.7 kcal/mol, ΔE 1.8 ± 0.7 kcal/mol
→ C=O.CC(C)(C)P(S)C[SiH3]: barrier 89.9 ± 2.1 kcal/mol, ΔE 8.5 ± 0.7 kcal/mol  (loss of formaldehyde)

CC1=CC2CCCN2CC1
→ CCCN1C=CC(C)=CC1: barrier 67.9 ± 0.7 kcal/mol, ΔE 9.7 ± 0.7 kcal/mol
→ CC1/C=C/CCC/N=C/C1: barrier 73.3 ± 0.7 kcal/mol, ΔE 23.4 ± 0.7 kcal/mol
→ CC1=CC2C[CH-]C[NH+]2CC1: barrier 80.2 ± 0.7 kcal/mol, ΔE 76.0 ± 0.7 kcal/mol  (hydrogen shift)
→ CCCN1C=C=C(C)CC1: barrier 112.1 ± 0.7 kcal/mol, ΔE 49.5 ± 0.7 kcal/mol